Calculated start, saddle point and product (gas phase, electronic energies; from a machine-learned potential, ±0.7 kcal/mol)

CC(=O)c1cccc(N)c1 → CC(=O)C1=CC=CC(=N)C1 (hydrogen shift)

Reactant (Å):
C 0.27 0.19 -1.15
C -0.40 -0.36 -0.05
C 0.00 -0.04 1.24
C 1.07 0.83 1.43
C 1.74 1.37 0.34
C 1.34 1.06 -0.96
C -1.54 -1.29 -0.33
C -2.26 -1.91 0.85
O -1.88 -1.54 -1.47
N 2.04 1.56 -2.05
H -0.07 -0.08 -2.14
H -0.51 -0.46 2.10
H 1.39 1.08 2.43
H 2.57 2.04 0.50
H -3.05 -2.54 0.47
H -1.57 -2.50 1.45
H -2.68 -1.13 1.49
H 2.52 2.43 -1.88
H 1.52 1.59 -2.91

Transition state (Å), 81.2 kcal/mol above it:
C 0.23 0.42 -1.21
C -0.37 -0.30 -0.12
C 0.02 -0.00 1.16
C 0.92 1.08 1.43
C 1.55 1.77 0.43
C 1.37 1.26 -0.88
C -1.48 -1.24 -0.42
C -2.04 -2.09 0.70
O -1.94 -1.31 -1.54
N 2.18 1.19 -1.92
H -0.45 0.83 -1.95
H -0.41 -0.53 2.00
H 1.12 1.34 2.46
H 2.26 2.56 0.65
H -2.77 -2.78 0.29
H -1.24 -2.65 1.19
H -2.52 -1.46 1.45
H 2.85 1.94 -2.09
H 1.18 0.28 -2.28

Product (Å), at 26.9 kcal/mol:
C 0.20 0.44 -1.33
C -0.37 -0.29 -0.15
C -0.02 0.05 1.11
C 0.95 1.11 1.36
C 1.62 1.70 0.36
C 1.42 1.28 -1.03
C -1.37 -1.35 -0.43
C -1.97 -2.13 0.71
O -1.69 -1.57 -1.58
N 2.20 1.58 -2.00
H -0.58 1.11 -1.72
H -0.45 -0.46 1.96
H 1.14 1.39 2.39
H 2.37 2.45 0.55
H -2.67 -2.84 0.31
H -1.19 -2.65 1.27
H -2.48 -1.46 1.41
H 2.95 2.19 -1.66
H 0.42 -0.25 -2.14

Changing bonds at start, saddle and product (Å; atoms numbered as listed): N10–H19 1.01, 1.40, 2.56; C1–H19 2.58, 1.44, 1.09


CCc1cccc([N+](=O)[O-])c1 → CCc1cccc(ON=O)c1 ([1,2] shift of a group)

Reactant (Å):
C -0.63 -0.71 -0.16
C 0.16 -1.78 0.23
C 1.54 -1.69 0.33
C 2.14 -0.48 0.02
C 1.36 0.61 -0.37
C -0.02 0.51 -0.47
N -0.49 -3.05 0.55
O 0.22 -3.99 0.88
O -1.71 -3.10 0.48
C -0.86 1.70 -0.85
C -1.27 2.51 0.38
H -1.70 -0.84 -0.23
H 2.11 -2.55 0.64
H 3.21 -0.38 0.09
H 1.84 1.55 -0.62
H -0.30 2.33 -1.53
H -1.75 1.36 -1.38
H -0.39 2.85 0.93
H -1.86 3.38 0.10
H -1.86 1.90 1.06

Transition state (Å), 64.7 kcal/mol above it:
C -0.60 -0.67 -0.07
C 0.23 -1.77 0.05
C 1.61 -1.74 -0.10
C 2.17 -0.51 -0.40
C 1.37 0.63 -0.54
C -0.01 0.56 -0.38
N -0.58 -3.25 -0.08
O -0.41 -2.97 1.20
O -1.62 -3.70 -0.47
C -0.87 1.80 -0.47
C -1.19 2.37 0.91
H -1.66 -0.77 0.05
H 2.20 -2.63 0.01
H 3.24 -0.44 -0.54
H 1.83 1.58 -0.79
H -0.35 2.55 -1.07
H -1.79 1.55 -0.99
H -0.28 2.64 1.44
H -1.82 3.25 0.82
H -1.72 1.63 1.52

Product (Å), at 2.1 kcal/mol:
C -0.74 -0.51 -0.05
C -0.03 -1.71 0.02
C 1.34 -1.75 -0.15
C 2.01 -0.56 -0.41
C 1.32 0.64 -0.48
C -0.06 0.68 -0.29
N -0.42 -3.92 -0.63
O -0.76 -2.85 0.31
O -1.01 -4.89 -0.36
C -0.81 1.99 -0.32
C -0.98 2.57 1.08
H -1.81 -0.53 0.08
H 1.87 -2.69 -0.08
H 3.09 -0.58 -0.55
H 1.86 1.56 -0.68
H -0.27 2.70 -0.95
H -1.79 1.83 -0.77
H -0.01 2.74 1.55
H -1.52 3.52 1.05
H -1.54 1.88 1.72

Changing bonds at start, saddle and product (Å; atoms numbered as listed): C2–N7 1.47, 1.70, 2.34; C2–O8 2.31, 1.78, 1.39


N[C@@]1(C(O)=S)N=N[C@H]1Cl → N#N.N/C(=C\Cl)C(O)=S (retro-[2+2] cycloaddition)

Reactant (Å):
N -0.76 -0.86 -1.24
C -0.19 -0.30 -0.09
C -0.81 1.04 0.25
O 0.01 1.76 1.01
S -2.32 1.49 -0.15
N -0.17 -1.15 1.19
N 1.09 -1.24 1.25
C 1.36 -0.40 0.06
Cl 2.21 -1.27 -1.21
H -0.46 -1.81 -1.39
H -1.77 -0.78 -1.24
H -0.46 2.56 1.28
H 1.90 0.50 0.29

Transition state (Å), 13.5 kcal/mol above it:
N -0.67 -0.65 -1.47
C -0.19 -0.16 -0.32
C -0.87 0.92 0.31
O -0.11 1.57 1.22
S -2.42 1.37 -0.05
N 0.03 -1.24 1.67
N 1.18 -1.06 1.40
C 1.28 -0.45 0.07
Cl 2.09 -1.59 -1.01
H -0.31 -1.51 -1.83
H -1.60 -0.36 -1.72
H -0.67 2.25 1.62
H 1.89 0.45 0.11

Product (Å), at -67.0 kcal/mol:
N -0.68 -0.44 -1.90
C -0.11 0.12 -0.78
C -0.83 1.24 -0.16
O -0.13 1.82 0.83
S -2.32 1.73 -0.60
N 0.63 -2.44 3.17
N 1.34 -1.65 2.89
C 1.06 -0.29 -0.24
Cl 1.91 -1.63 -0.89
H -0.38 -1.37 -2.12
H -1.66 -0.26 -2.00
H -0.70 2.53 1.18
H 1.51 0.18 0.61

Changing bonds at start, saddle and product (Å; atoms numbered as listed): C2–N6 1.54, 2.27, 4.77; N7–C8 1.48, 1.47, 3.43